Easiest reactions found, calculated (gas phase, electronic energies; products apart; closed-shell steps only; ±2 kJ/mol)

Start: NC1CC(=O)CCN1
→ NC1C=C([O-])CC[NH2+]1: activation energy 244 kJ/mol   energy change 171 kJ/mol
→ N=CCC(=O)CCN: activation energy 249 kJ/mol   energy change 54 kJ/mol
→ [NH3+]C1C=C([O-])CCN1: activation energy 254 kJ/mol   energy change 212 kJ/mol
→ N.O=C1CC=NCC1: activation energy 257 kJ/mol   energy change 56 kJ/mol
→ NC1C=C(O)CCN1: activation energy 293 kJ/mol   energy change 45 kJ/mol
→ O[C@]12CCN[C@H](C1)N2: activation energy 301 kJ/mol   energy change 90 kJ/mol
→ N[C@H]1C[C@]2(O)CCN12: activation energy 334 kJ/mol   energy change 158 kJ/mol
→ CC(N)NCC=C=O: activation energy 385 kJ/mol   energy change 108 kJ/mol
→ C=NC(N)CC(C)=O: activation energy 436 kJ/mol   energy change 64 kJ/mol